Calculated relative energies of isomers, kJ/mol (electronic energies, gas phase; best shapes found; machine-learned potential, ±1.6 kJ/mol)

C#C/C=C\C(O)C(=C)C < C[C@]12CC=C=C[C@H]1[C@H]2O < C[C@]12C=C=C[C@H](C1)[C@@H]2O
0, 61, 122